Calculated reactions, lowest barriers found (electronic energies, gas phase; reactants and products apart; closed-shell steps only; from a machine-learned potential)

From C=NC/C(=C/C)N=C=S
* C=C/C(CN=C)=N\C=S, Ea = 2.11 ± 0.03 eV, energy change 1.01 ± 0.03 eV
* C=NCC1=NC(=S)C1C, Ea = 2.20 ± 0.03 eV, energy change 0.98 ± 0.03 eV
* C=CC1(N=C=S)CN1C, Ea = 2.89 ± 0.03 eV, energy change 0.84 ± 0.03 eV
* C=NC=C=CC.N#CS, Ea = 2.97 ± 0.03 eV, energy change 1.94 ± 0.03 eV


From C=C1[C@H]2C=C(ONC)O[C@@H]12
* C=C1[C@H]2CC(=O)O[C@@H]12.C=N, Ea = 0.84 ± 0.03 eV, energy change -1.92 ± 0.03 eV
* C=C1[C@H]2[C@H](NC)C(=O)O[C@@H]12, Ea = 0.96 ± 0.09 eV, energy change -2.61 ± 0.03 eV
* C=C=C/C=C\C(=O)ONC, Ea = 1.69 ± 0.03 eV, energy change -1.39 ± 0.03 eV


From CC1=CC=C=NC(C)S1
* C/C=N\c1ccc(C)s1, Ea = 1.23 ± 0.03 eV, energy change -1.52 ± 0.03 eV
* C/C=N/c1ccc(C)s1, Ea = 1.63 ± 0.03 eV, energy change -1.58 ± 0.03 eV
* C/C=N/C1=CC1C(C)=S, Ea = 1.66 ± 0.03 eV, energy change 1.14 ± 0.03 eV
* C=C1C=CC=NC(C)S1, Ea = 2.89 ± 0.03 eV, energy change -0.74 ± 0.03 eV
* C[C@@H]1C=CC2=N[C@]2(C)S1, Ea = 3.33 ± 0.03 eV, energy change 0.38 ± 0.03 eV


From COC1COCN1C
* [CH]N(C)C(CO)OC, Ea = 2.38 ± 0.02 eV, energy change 1.74 ± 0.03 eV
* CN(C)COCC=O, Ea = 3.09 ± 0.02 eV, energy change 0.12 ± 0.02 eV
* COC(C)N(C)C=O, Ea = 3.82 ± 0.09 eV, energy change -0.95 ± 0.02 eV
* C.CN1COCC1=O, Ea = 4.20 ± 0.09 eV, energy change -0.80 ± 0.02 eV


From CC(=O)/C=N\C#N
* C/C=N\C#N.[C-]#[O+], Ea = 2.64 ± 0.02 eV, energy change -0.08 ± 0.02 eV
* C=C1OC1N=C=N, Ea = 2.85 ± 0.03 eV, energy change 1.50 ± 0.02 eV


From C/C=C(/C)SN.C=N[C@H]1[C@@H]2C[C@@H]21
* C=C(SN)[C@@H](C)CN[C@H]1[C@@H]2C[C@@H]21, Ea = 1.14 ± 0.04 eV, energy change -0.76 ± 0.04 eV
* CC[C@@](C)(C/N=C1\[C@H]2C[C@@H]12)SN, Ea = 1.61 ± 0.04 eV, energy change -0.91 ± 0.04 eV
* C=C[C@@](C)(SN)N(C)[C@H]1[C@@H]2C[C@@H]21, Ea = 2.00 ± 0.04 eV, energy change -0.46 ± 0.04 eV


From C#CN(C)C(F)NC
* C#CN(C)/C=N/C.F, Ea = 1.35 ± 0.02 eV, energy change 0.41 ± 0.02 eV
* C/N=C/F.C=C=NC, Ea = 1.74 ± 0.02 eV, energy change 0.10 ± 0.02 eV
* C/N=C\F.C=C=NC, Ea = 1.83 ± 0.02 eV, energy change 0.07 ± 0.02 eV
* CN1[C]CN(C)C1F, Ea = 2.45 ± 0.03 eV, energy change -0.24 ± 0.02 eV


From CC(O)CCC=N
* C[C@@H]1CC[C@@H](N)O1, Ea = 1.94 ± 0.02 eV, energy change -0.42 ± 0.02 eV
* C[C@@H]1CC[C@H](N)O1, Ea = 2.06 ± 0.02 eV, energy change -0.40 ± 0.02 eV
* C=C(C)O.C=CN, Ea = 2.96 ± 0.02 eV, energy change 0.95 ± 0.02 eV
* C=CCCC=N.O, Ea = 3.22 ± 0.02 eV, energy change 0.73 ± 0.02 eV
* CC=O.CCC=N, Ea = 4.04 ± 0.02 eV, energy change 0.65 ± 0.02 eV
* CCC(C)OC=N, Ea = 4.30 ± 0.02 eV, energy change -0.18 ± 0.02 eV
* C#N.CCC(C)O, Ea = 4.52 ± 0.02 eV, energy change 0.44 ± 0.02 eV